Isomers, calculated energies in kcal/mol (gas phase, electronic energies; best shapes found; ±0.6 kcal/mol)

isomer,energy
C[C@]12C=N[C@H](CN1)C2,0.0
CC1=CNC(C=N)C1,3.1
C[C@@]12C[C@H]3CN1[C@@H]2N3,6.7
C=NC1(C)CC=NC1,7.3
C=NC1C=C(C)NC1,10.3
C=NC1CNC(=C)C1,10.8
C[C@]12[C-]=N[C@H](C[NH2+]1)C2,64.6

---

isomer,energy
C=C(CC)N1C[SiH]1C,0.0
C=C[C@H](C)N1C[Si@@H]1C,7.3
C[SiH]1CN1C1CCC1,11.7
C[Si-]1C[NH+]1C1CCC1,23.0